Easiest reactions found, calculated (gas phase, no zero-point energy; relative to separate molecules; from a machine-learned potential)

From C=CC=C.FCS
- C/C=C\CSCF: ΔE -96 ± 2 kJ/mol; Ea = 128 ± 2 kJ/mol
- C/C=C/CSCF: ΔE -93 ± 2 kJ/mol; Ea = 198 ± 2 kJ/mol
- C=CCCSCF: ΔE -82 ± 2 kJ/mol; Ea = 224 ± 2 kJ/mol
- C/C=C\CC(F)S: ΔE -103 ± 2 kJ/mol; Ea = 226 ± 9 kJ/mol
From C=CC=C.CC(=O)CF
- CC1(CF)CC=CCO1: ΔE -94 ± 3 kJ/mol; Ea = 115 ± 3 kJ/mol
- C=CC(C)O/C(C)=C/F: ΔE -5 ± 3 kJ/mol; Ea = 170 ± 3 kJ/mol
- C=CC(C)OC(=C)CF: ΔE -10 ± 3 kJ/mol; Ea = 171 ± 3 kJ/mol
- C=CCCO/C(C)=C/F: ΔE 12 ± 3 kJ/mol; Ea = 197 ± 3 kJ/mol
- C/C=C\CCC(=O)CF: ΔE -86 ± 3 kJ/mol; Ea = 211 ± 9 kJ/mol
- C=C=CCOC(C)CF: ΔE 52 ± 3 kJ/mol; Ea = 232 ± 3 kJ/mol
From C=CC=C.CC(=O)CCF
- C=CC(C)O/C(C)=C/CF: ΔE -11 ± 3 kJ/mol; Ea = 173 ± 3 kJ/mol
- C=CCCOC(=C)CCF: ΔE -5 ± 3 kJ/mol; Ea = 200 ± 3 kJ/mol
- C=C=CCC(C)(O)CCF: ΔE 9 ± 3 kJ/mol; Ea = 202 ± 3 kJ/mol
- C/C=C\CCC(=O)CCF: ΔE -89 ± 3 kJ/mol; Ea = 209 ± 9 kJ/mol